Computed reactant, transition state and product (gas phase, no zero-point energy; machine-learned potential, ±3 kJ/mol)

CN1CCCC(C)(C)C1 → C=CCC(C)(C)CNC

26
reactant, positions in Å
C 2.54 1.08 -0.49
N 1.41 0.18 -0.37
C 0.87 -0.14 -1.68
C -0.28 -1.13 -1.57
C -1.36 -0.59 -0.64
C -0.80 -0.15 0.72
C -0.34 -1.36 1.53
C -1.87 0.60 1.49
C 0.38 0.79 0.47
H 2.27 2.03 -0.96
H 2.96 1.29 0.50
H 3.32 0.61 -1.10
H 0.51 0.78 -2.18
H 1.67 -0.55 -2.29
H -0.69 -1.32 -2.56
H 0.11 -2.07 -1.18
H -2.15 -1.32 -0.50
H -1.82 0.29 -1.12
H 0.47 -1.89 1.04
H -1.17 -2.06 1.68
H 0.01 -1.04 2.51
H -1.49 0.93 2.46
H -2.73 -0.04 1.67
H -2.22 1.48 0.94
H 0.01 1.72 0.01
H 0.84 1.06 1.43

26
transition state, 314 kJ/mol above the reactant
C 2.67 0.75 -0.41
N 1.33 0.17 -0.49
C 0.68 0.09 -1.86
C -0.18 -1.11 -1.59
C -1.35 -0.66 -0.72
C -0.87 -0.15 0.65
C -0.52 -1.34 1.56
C -1.95 0.68 1.33
C 0.36 0.75 0.47
H 2.64 1.81 -0.66
H 3.05 0.63 0.60
H 3.32 0.23 -1.11
H 0.22 1.06 -2.07
H 1.47 -0.11 -2.58
H -0.49 -1.66 -2.48
H 1.12 -0.98 -0.50
H -2.05 -1.49 -0.54
H -1.93 0.15 -1.19
H 0.18 -2.01 1.07
H -1.43 -1.90 1.78
H -0.09 -1.00 2.50
H -1.62 1.05 2.31
H -2.84 0.08 1.49
H -2.22 1.54 0.72
H 0.08 1.73 0.10
H 0.88 0.88 1.43

26
product, 93 kJ/mol relative to the reactant
C 2.80 0.84 0.05
N 1.67 -0.06 0.25
C -0.14 0.05 -2.97
C -0.36 -0.67 -1.87
C -1.34 -0.28 -0.81
C -0.79 -0.20 0.63
C -0.53 -1.60 1.18
C -1.86 0.48 1.49
C 0.48 0.65 0.68
H 2.60 1.48 -0.81
H 3.00 1.48 0.92
H 3.69 0.26 -0.17
H -0.66 0.98 -3.14
H 0.56 -0.28 -3.73
H 0.18 -1.60 -1.74
H 1.92 -0.75 0.94
H -2.17 -0.99 -0.81
H -1.76 0.69 -1.08
H 0.17 -2.15 0.56
H -1.46 -2.16 1.23
H -0.13 -1.54 2.20
H -1.57 0.47 2.54
H -2.81 -0.03 1.39
H -2.00 1.52 1.18
H 0.35 1.51 0.02
H 0.60 1.06 1.70

Changing bonds at start, saddle and product (Å; atoms numbered as listed): N2-C3 1.46, 1.51, 3.70; C4-H16 1.09, 1.70, 3.62; N2-H16 2.73, 1.17, 1.01


FC(F)(F)OC1C=CCC1.[Cl-] → ClC1C=CCC1.[O-]C(F)(F)F (substitution at carbon)

18
reactant, positions in Å
C -0.89 1.86 0.65
C 0.28 1.58 0.07
C 0.45 0.10 -0.10
C -0.95 -0.47 0.14
C -1.69 0.62 0.94
O 0.90 -0.14 -1.48
C 1.62 -1.24 -1.66
F 1.03 -2.35 -1.21
F 1.83 -1.40 -2.97
F 2.82 -1.19 -1.07
H -1.20 2.85 0.95
H 1.06 2.28 -0.16
H 1.18 -0.31 0.59
H -1.43 -0.62 -0.83
H -0.90 -1.41 0.69
H -1.60 0.39 2.01
H -2.74 0.71 0.67
Cl 0.57 -0.74 3.15

18
transition state, 78 kJ/mol above the reactant
C -0.84 1.76 0.75
C 0.43 1.41 0.52
C 0.53 -0.04 0.43
C -0.85 -0.62 0.54
C -1.72 0.57 0.97
O 0.68 0.01 -1.62
C 1.32 -0.96 -2.10
F 0.78 -2.21 -1.83
F 1.42 -0.94 -3.47
F 2.62 -1.09 -1.67
H -1.18 2.78 0.86
H 1.28 2.06 0.39
H 1.44 -0.60 0.44
H -1.13 -0.99 -0.44
H -0.86 -1.44 1.25
H -1.96 0.49 2.04
H -2.66 0.63 0.42
Cl 1.02 -0.26 2.91

18
product, -3 kJ/mol relative to the reactant
C -0.76 1.81 0.94
C 0.53 1.47 0.83
C 0.71 -0.00 0.95
C -0.71 -0.56 0.81
C -1.65 0.62 1.13
O 0.38 -0.09 -2.13
C 1.00 -1.07 -2.48
F 0.44 -2.33 -2.14
F 1.24 -1.23 -3.85
F 2.31 -1.21 -1.95
H -1.13 2.83 0.91
H 1.36 2.15 0.70
H 1.41 -0.43 0.25
H -0.81 -0.84 -0.24
H -0.87 -1.43 1.44
H -2.03 0.58 2.16
H -2.51 0.63 0.47
Cl 1.41 -0.36 2.61

Bond lengths, start to saddle to product (Å; atoms in order): C3-O6 1.47, 2.06, 3.09; C3-Cl18 3.37, 2.53, 1.84


CC1CBC(=O)/C1=C/F → CC1C[BH-](C#[O+])/C1=C/F ([1,2] shift of a group)

17
reactant, positions in Å
C 1.41 -1.15 -0.60
C 0.67 0.13 -0.21
C 0.78 0.44 1.30
B -0.58 1.01 1.78
C -1.63 0.63 0.63
O -2.84 0.72 0.64
C -0.81 0.10 -0.51
C -1.43 -0.28 -1.62
F -0.78 -0.72 -2.70
H 0.94 -2.01 -0.11
H 2.44 -1.10 -0.27
H 1.39 -1.32 -1.67
H 1.12 0.96 -0.76
H 0.82 -0.52 1.85
H 1.69 0.97 1.58
H -0.84 1.56 2.80
H -2.51 -0.25 -1.75

17
transition state, 83 kJ/mol above the reactant
C 1.56 -0.89 -0.80
C 0.69 0.23 -0.27
C 0.81 0.52 1.25
B -0.75 0.64 1.54
C -1.50 1.41 0.50
O -2.19 2.16 -0.09
C -0.80 -0.00 -0.30
C -1.61 -0.87 -0.89
F -1.18 -1.73 -1.83
H 1.33 -1.82 -0.28
H 2.61 -0.65 -0.63
H 1.41 -1.05 -1.87
H 0.90 1.15 -0.83
H 1.22 -0.36 1.75
H 1.44 1.38 1.49
H -1.41 0.03 2.31
H -2.66 -0.96 -0.70

17
product, 14 kJ/mol relative to the reactant
C 1.66 -0.96 -0.75
C 0.65 0.10 -0.35
C 0.70 0.60 1.12
B -0.96 0.52 1.16
C -1.50 1.92 0.77
O -1.86 2.95 0.46
C -0.81 -0.30 -0.22
C -1.55 -1.17 -0.87
F -1.10 -1.85 -1.95
H 1.55 -1.84 -0.12
H 2.67 -0.58 -0.63
H 1.52 -1.27 -1.79
H 0.73 0.96 -1.03
H 1.09 -0.17 1.78
H 1.24 1.53 1.30
H -1.60 0.17 2.12
H -2.57 -1.44 -0.63

Changing bonds at start, saddle and product (Å; atoms numbered as listed): C5-C7 1.50, 1.77, 2.53; B4-C7 2.48, 1.95, 1.62